Computed activation energies (gas phase, no zero-point energy; relative to separate molecules; closed-shell steps only; ±0.7 kcal/mol)

# CC#CC/C=C/c1ccco1
* C=C=C1CC1Cc1ccco1, barrier 64.9 kcal/mol
* CC1=CC=CC1c1ccco1, barrier 68.9 kcal/mol

# C/N=C(/F)SCl.CC(Br)CS
* CN[C@@](F)(SCl)SC[C@@H](C)Br, barrier 37.4 kcal/mol
* CN[C@@](F)(SCl)SC[C@H](C)Br, barrier 40.5 kcal/mol

# C=P.O=CCO
* CPO/C=C\O, barrier 22.9 kcal/mol
* CPOCC=O, barrier 30.5 kcal/mol
* C=PC(O)CO, barrier 37.9 kcal/mol
* C=POCCO, barrier 37.9 kcal/mol
* O=CCOCP, barrier 43.3 kcal/mol
* C=POCC=O.[H][H], barrier 57.4 kcal/mol

# CC(C)(N)C(C)(O)CCCl
* CC(C)(C)C(=O)CCCl.N, barrier 68.9 kcal/mol
* C=C(CCCl)C(C)(C)N.O, barrier 70.5 kcal/mol
* C=C(C)C(C)(O)CCCl.N, barrier 75.0 kcal/mol
* CC(=O)CCCl.CC(C)N, barrier 92.2 kcal/mol
* C.CC(C)(N)C(=O)CCCl, barrier 92.4 kcal/mol

# CCC(=O)c1ccncc1
* C/C=C(/O)c1ccncc1, barrier 68.8 kcal/mol
* CC=C=O.c1ccncc1, barrier 84.0 kcal/mol
* O=C1CCC2C=NCC=C12, barrier 101.1 kcal/mol

# CCCOCOC(C)NC
* C=O.CCCOC(C)NC, barrier 80.4 kcal/mol
* C.CCCOCO/C=N\C, barrier 85.0 kcal/mol
* CCCCC(NC)OCO, barrier 107.4 kcal/mol

# O=CCC1CO1.c1c[nH]cn1
* C1=N[C@@H]2N[C@H]1[C@@H](C[C@@H]1CO1)O2, barrier 30.0 kcal/mol
* C1=N[C@@H]2N[C@H]1O[C@@H]2C[C@@H]1CO1, barrier 31.4 kcal/mol
* O[C@@H](C[C@H]1CO1)n1ccnc1, barrier 39.4 kcal/mol
* C1=NC[C@@H](O/C=C\[C@H]2CO2)N1, barrier 43.5 kcal/mol

# CC(=O)C#N.CCO
* CCOC(C)(O)C#N, barrier 32.9 kcal/mol
* CCOC(C)=O.[C-]#[NH+], barrier 37.0 kcal/mol
* C#N.CCOC(C)=O, barrier 38.3 kcal/mol
* CC/N=C(\O)C(C)=O, barrier 68.5 kcal/mol